Loss of ethanol, calculated (electronic energies, gas phase; products apart, ions in contact; closed-shell steps only; from a machine-learned potential)

(barrier, reaction energy; kcal/mol)
C#CC(O)(OCC)N(C)C | C#CC(=O)N(C)C.CCO | 32 ± 1 | -4 ± 1
CCO[C@@](N)(SC)[C@@H](C)[SiH3] | CCO.CSC(=N)C(C)[SiH3] | 54 ± 1 | 8 ± 1
C=N[C@@H](C)[C@H](N)OCC | C=NC(C)C=N.CCO | 54 ± 1 | 16 ± 1
CCOC(C)(C=C=O)CSC | CCO.CSCC(C)=C=C=O | 62 ± 1 | 30 ± 1
CCON(C)SSC | C=NSSC.CCO | 62 ± 2 | -14 ± 1
CC[N+](C)(C)CO | C=[N+](C)C.CCO | 64 ± 1 | 14 ± 1
CCON1CCC=C([SiH3])C1 | CCO.[SiH3]C1=CC2CN2C1 | 73 ± 2 | 1 ± 1
CCON1CCC=C([SiH3])C1 | CCO.[SiH3]C1=CCC=NC1 | 74 ± 1 | -18 ± 1
C=CC([SiH3])(CS)OCC | C=C=C([SiH3])CS.CCO | 75 ± 1 | 20 ± 1
C[C@@H](O)[C@@](C)(N)P(C)C | CC(=N)P(C)C.CCO | 102 ± 1 | 20 ± 1